Easiest reactions found, calculated (gas phase, electronic energies; reactants and products apart; machine-learned potential)

product, barrier, reaction energy (kJ/mol)

Start: COC/N=C1\C=CCS1
C=NC1C=CCS1.C=O	230 ± 3	+92 ± 3
COC[N-]C1=CCC=[S+]1	244 ± 3	+211 ± 9
C=C/C=C1\SN1COC	270 ± 3	+187 ± 3
COCNc1cccs1	389 ± 3	-35 ± 3


Start: C[C@@H](P)[C@H]1O[C@H](S)P1
C[C@@H](P)[C@@H](O)PC=S	165 ± 2	-10 ± 2
CC(P)C=O.P=CS	203 ± 3	+27 ± 2
CC(P)C=P.O=CS	208 ± 9	+19 ± 2
C[C@@H](P)[C@H]1OC=P1.S	220 ± 3	+60 ± 2
C[C@@H](P)[C@H](P)OC=S	262 ± 2	-26 ± 2


Start: C1=NCPC1.C[C@@]12C[C@@H]1SN2
C[C@@]12C[C@@H]1SN2[C@H]1CPCN1	152 ± 3	-73 ± 3